Calculated reactions, lowest barriers found (electronic energies, gas phase; products apart)

Reactant: CCN1COC(C)=C(F)C1
Product: C=C(F)C(C)=O.C=NCC
Barrier: 36.5 ± 0.7 kcal/mol
Reaction energy: 17.9 ± 0.7 kcal/mol

Reactant: CCN1COC(C)=C(F)C1
Product: C/C=C(/F)CN(C=O)CC
Barrier: 77.0 ± 0.7 kcal/mol
Reaction energy: -13.7 ± 0.7 kcal/mol

Reactant: CCN1COC(C)=C(F)C1
Product: CCN(C)/C=C(/F)C(C)=O
Barrier: 79.8 ± 0.8 kcal/mol
Reaction energy: 1.2 ± 0.7 kcal/mol

Reactant: CCN1COC(C)=C(F)C1
Product: CCN1C=C=C(C)OC1.F
Barrier: 93.2 ± 0.7 kcal/mol
Reaction energy: 48.1 ± 0.8 kcal/mol

* * *

Reactant: B/C=C\C(=C)C(C)C
Product: CC(C)C1=CCBC1
Barrier: 6.1 ± 0.6 kcal/mol
Reaction energy: -24.2 ± 0.6 kcal/mol

Reactant: B/C=C\C(=C)C(C)C
Product: B/C=C\[C@@]1(C)C[C@H]1C
Barrier: 76.0 ± 2.1 kcal/mol
Reaction energy: 7.9 ± 0.6 kcal/mol

* * *

Reactant: CCC(=C=S)N/N=C/N
Product: CCC1=C([S-])N(C=[NH2+])N1
Barrier: 14.4 ± 0.6 kcal/mol
Reaction energy: 7.6 ± 0.6 kcal/mol

Reactant: CCC(=C=S)N/N=C/N
Product: CCC(=C=S)NNC=N
Barrier: 48.2 ± 0.6 kcal/mol
Reaction energy: 1.1 ± 0.6 kcal/mol

Reactant: CCC(=C=S)N/N=C/N
Product: CCC(C#[S+])[N-]/N=C/N
Barrier: 61.1 ± 2.1 kcal/mol
Reaction energy: 38.6 ± 2.1 kcal/mol